Calculated reactions, lowest barriers found (gas phase, electronic energies; products apart; from a machine-learned potential)

# N[Si](O)(Cl)/C(P)=C/O

| product | barrier (eV) | reaction energy (eV) | kind |
|---|---|---|---|
| N[Si](O)(Cl)P/C=C\O | 2.22 ± 0.09 | 0.06 ± 0.02 |  |
| Cl.N[Si](=O)/C(P)=C/O | 2.30 ± 0.02 | 2.64 ± 0.02 | loss of hydrogen chloride |
| [NH3+][Si](O)(Cl)/C(P)=C/[O-] | 2.34 ± 0.02 | 1.25 ± 0.02 | [1,5] hydrogen shift |
| N[Si@@](O)(Cl)[C@@H](P)C=O | 2.62 ± 0.02 | -0.06 ± 0.02 | [1,3] hydrogen shift |
| N[Si@@](O)(Cl)[C@H](P)C=O | 2.68 ± 0.02 | -0.06 ± 0.02 | [1,3] hydrogen shift |
| N[Si](=O)Cl.O/C=C\P | 2.70 ± 0.02 | 2.01 ± 0.02 |  |

# CSC1(C)CCC(=O)C1=S

| product | barrier (eV) | reaction energy (eV) | kind |
|---|---|---|---|
| C=S.CC1=C(S)C(=O)CC1 | 1.38 ± 0.03 | 0.77 ± 0.03 |  |
| C=C1CCC(=O)C1=S.CS | 2.28 ± 0.09 | 1.11 ± 0.03 | loss of methanethiol |
| CC12CCC(O)=C1SCS2 | 2.61 ± 0.03 | -0.23 ± 0.03 |  |
| C=C(CCC(O)=C=S)SC | 3.15 ± 0.03 | 1.78 ± 0.03 |  |
| CSC1(C)CC=C(O)C1=S | 3.41 ± 0.03 | -0.05 ± 0.03 | [1,3] hydrogen shift |

# C/C=C\CPCCC

| product | barrier (eV) | reaction energy (eV) | kind |
|---|---|---|---|
| C=CCC.CCC=P | 2.04 ± 0.02 | 1.16 ± 0.02 |  |
| CC[C@@H]1PCC[C@H]1C | 4.00 ± 0.02 | -0.82 ± 0.02 |  |
| C=PC/C=C\C.CC | 4.04 ± 0.02 | 1.00 ± 0.02 | loss of ethane |
| CC1CCCPCC1 | 4.35 ± 0.02 | -0.63 ± 0.02 |  |

# C#C/C(=C\C=C)C(=O)B(O)O

| product | barrier (eV) | reaction energy (eV) | kind |
|---|---|---|---|
| O=C(B(O)O)C1=C=CCC=C1 | 1.47 ± 0.03 | 0.39 ± 0.03 | ring closure (ring of 6) |
| O=C(B(O)O)C1=C=C[C@@H]2C[C@H]12 | 2.71 ± 0.09 | 1.72 ± 0.09 |  |

# C=C=C(OC#N)C(C)=O

| product | barrier (eV) | reaction energy (eV) | kind |
|---|---|---|---|
| CC(=O)C#CCN=C=O | 0.94 ± 0.03 | -1.12 ± 0.03 | [3,3] sigmatropic shift |
| C#C/C(OC#N)=C(/C)O | 1.99 ± 0.03 | 0.31 ± 0.03 | [1,5] hydrogen shift |
| CC(=O)C1=C(N=C=O)C1 | 2.43 ± 0.03 | -0.55 ± 0.03 |  |

# O=NCC1C=C(S)C1

| product | barrier (eV) | reaction energy (eV) | kind |
|---|---|---|---|
| C=C(S)/C=C/CN=O | 1.48 ± 0.02 | -0.33 ± 0.02 | ring opening |
| ON1C[C@@H]2C=C(S)[C@@H]21 | 1.77 ± 0.02 | 0.24 ± 0.03 |  |
| C=NOC1(S)C=CC1 | 1.97 ± 0.03 | -0.14 ± 0.02 | [3,3] sigmatropic shift |
| O=NCC1CC(=S)C1 | 2.26 ± 0.03 | -0.23 ± 0.02 |  |
| S[C@]12C[C@H](C=NO1)C2 | 2.80 ± 0.02 | -1.05 ± 0.02 |  |
| CC(C=C=S)CN=O | 2.98 ± 0.02 | -0.22 ± 0.02 |  |

# C/C=C1\SC=C(N)C1(O)F

| product | barrier (eV) | reaction energy (eV) | kind |
|---|---|---|---|
| C/C=C1\SC=C(N)C1=O.F | 1.27 ± 0.03 | -0.12 ± 0.03 | loss of hydrogen fluoride |
| CCC1=[S+]C=C(N)C1([O-])F | 2.16 ± 0.03 | 1.30 ± 0.03 | [1,4] hydrogen shift |
| C/C=C1\SC[C@@]2(N)O[C@@]12F | 2.37 ± 0.03 | 0.57 ± 0.03 |  |
| C=C[C@@]12SC[C@]1(N)[C@@]2(O)F | 3.14 ± 0.03 | 1.61 ± 0.03 |  |
| C/C=C1\SCC(=N)C1(O)F | 3.31 ± 0.03 | -0.03 ± 0.03 | [1,3] hydrogen shift |

# C#C[C@@]12C=C[C@]1(C(=O)Br)C2

| product | barrier (eV) | reaction energy (eV) | kind |
|---|---|---|---|
| C#CC1=CC=C(C(=O)Br)C1 | 0.69 ± 0.11 | -2.19 ± 0.03 | ring opening |